Isomers by computed energy, kcal/mol (electronic energies, gas phase; best shapes found; ±0.6 kcal/mol)

N=C(N)CC(=O)CN < NCC(=O)/C=C\NN < NCC1=CC(N)NO1
0.0, 28.3, 49.7